Lowest calculated barriers found (electronic energies, gas phase; reactants and products apart; closed-shell steps only)

# O=[N+]([O-])C1C=C[NH+]=C1c1ccncc1

| product | barrier (kJ/mol) | reaction energy (kJ/mol) | kind |
|---|---|---|---|
| O=[N+](O)C1C=CN=C1c1ccncc1 | 221 ± 4 | +123 ± 4 | [1,5] hydrogen shift |


# C=C(CC)C(=O)CCC

| product | barrier (kJ/mol) | reaction energy (kJ/mol) | kind |
|---|---|---|---|
| C=C.C=C(O)C(=C)CC | 264 ± 2 | +154 ± 2 | loss of ethylene |
| C/C=C1/CC1(O)CCC | 293 ± 8 | +141 ± 2 |  |
| C=C(CC)/C(O)=C/CC | 303 ± 2 | +44 ± 2 | [1,3] hydrogen shift |
| CC[C@@H]1C(=O)[C@@]1(C)CC | 305 ± 9 | +102 ± 2 |  |
| CCC1CCCCC1=O | 408 ± 2 | -75 ± 2 |  |


# CC(=C=S)O[C@@H](O)[Si@H](C)O

| product | barrier (kJ/mol) | reaction energy (kJ/mol) | kind |
|---|---|---|---|
| CC(=O)C=S.C[SiH](O)C=O | 136 ± 3 | -8 ± 3 |  |
| CC1=C(S)O[C@@H]([Si@H](C)O)O1 | 138 ± 3 | -65 ± 3 |  |
| C[C@@H]1O[C@@H](O)[Si@H](C)OC1=S | 244 ± 3 | -92 ± 3 |  |


# N[C@@H]1S[C@@]1(Cl)C#CF

| product | barrier (kJ/mol) | reaction energy (kJ/mol) | kind |
|---|---|---|---|
| NC(Cl)C(=S)C#CF | 95 ± 2 | -25 ± 2 |  |
| [NH2+]=CC(Cl)=C=C(F)[S-] | 161 ± 2 | -48 ± 2 |  |
| N/C(S)=C(\Cl)C#CF | 207 ± 9 | -32 ± 2 |  |


# CC(=S)CONC(N)CC[SiH3]

| product | barrier (kJ/mol) | reaction energy (kJ/mol) | kind |
|---|---|---|---|
| C=C(S)CONC(N)CC[SiH3] | 257 ± 3 | +13 ± 3 | [1,3] hydrogen shift |
| CC(=S)CON.N=CCC[SiH3] | 271 ± 3 | +82 ± 3 |  |


# C=C/C(N)=C(\F)CN

| product | barrier (kJ/mol) | reaction energy (kJ/mol) | kind |
|---|---|---|---|
| C=C(F)/C(N)=C\CN | 285 ± 2 | +5 ± 2 | [1,5] shift of a group |
| C[C@@H]1C(=N)[C@]1(F)CN | 290 ± 3 | +90 ± 2 |  |
| C/C=C(/N)C1(F)CN1 | 315 ± 2 | +40 ± 2 |  |
| C=CC(N)=C=CN.F | 328 ± 2 | +94 ± 2 | loss of hydrogen fluoride |
| C=CC(=N)C(F)CN | 360 ± 3 | -12 ± 2 | [1,3] hydrogen shift |
| C=C/C(N)=C\F.C=N | 379 ± 2 | +110 ± 2 |  |


# CSCCCO[SiH2]Cl

| product | barrier (kJ/mol) | reaction energy (kJ/mol) | kind |
|---|---|---|---|
| C=CCSC.O[SiH2]Cl | 295 ± 2 | +59 ± 2 |  |
| C[S+]1[CH-]CCO[SiH]1Cl.[H][H] | 326 ± 2 | +239 ± 2 | loss of hydrogen |
| C=CCO[SiH2]Cl.CS | 327 ± 3 | +107 ± 2 | loss of methanethiol |
| CSCCC=O.[SiH3]Cl | 337 ± 2 | +198 ± 2 |  |


# C=C(C)C(C)/N=N\C=N\O

| product | barrier (kJ/mol) | reaction energy (kJ/mol) | kind |
|---|---|---|---|
| C=C(C)/C(C)=N\N=C/NO | 126 ± 3 | -60 ± 3 | [1,5] hydrogen shift |
| CC1=C(C)N=NCN(O)C1 | 177 ± 3 | -26 ± 3 |  |
| C=C(C)C(C)/N=N\C#N.O | 257 ± 3 | -111 ± 3 | loss of water |


# CO/C(N)=C(/CCl)N=N

| product | barrier (kJ/mol) | reaction energy (kJ/mol) | kind |
|---|---|---|---|
| CN/N=C(/CCl)C(N)=O | 214 ± 3 | -108 ± 3 | [1,5] shift of a group |


# FC#COCP.N/C=C/C=C/P

| product | barrier (kJ/mol) | reaction energy (kJ/mol) | kind |
|---|---|---|---|
| N[C@@H]1C=C[C@H](P)C(F)=C1OCP | 79 ± 4 | -340 ± 4 | [4+2] cycloaddition |


# NNC(N)S.[O-]C1=C=[N+]=CN1

| product | barrier (kJ/mol) | reaction energy (kJ/mol) | kind |
|---|---|---|---|
| N/C=N\[NH2+]c1nc[nH]c1[O-].S | 73 ± 9 | -297 ± 9 |  |
| N[NH+]1[C-]2N=CNC2(O)NC1S | 127 ± 9 | -158 ± 9 |  |


# C/N=C/COC=O

| product | barrier (kJ/mol) | reaction energy (kJ/mol) | kind |
|---|---|---|---|
| C/N=C/CO.[C-]#[O+] | 206 ± 2 | +36 ± 2 | loss of carbon monoxide |
| C=CNC.O=C=O | 259 ± 2 | -74 ± 2 | loss of carbon dioxide |
| CN/C=C/OC=O | 274 ± 2 | +17 ± 2 | [1,3] hydrogen shift |
| C=C=NC.O=CO | 297 ± 2 | +80 ± 2 | loss of formic acid |
| CN1CCOC1=O | 324 ± 2 | -102 ± 2 |  |